Ring closure (ring of 4), calculated (gas phase, no zero-point energy; closed-shell steps only; machine-learned potential, ±0.5 kcal/mol)

(reaction energy, barrier; kcal/mol)
C=CC(=C)C1CO1 | C1=C(C2CO2)CC1 | 9 | 46
C=C(/N=C\S)[SiH2]Cl | SC1CC([SiH2]Cl)=N1 | 11 | 49
C/C=C(C)/C(=C/N)SC | CSC1=C(C)[C@H](C)[C@H]1N | 11 | 36
C=C=C=C(Cl)/C(=C\C)CC | C=C=C1C(Cl)=C(CC)C1C | -5 | 37
C=CC(=C)CC#COC | COC#CCC1=CCC1 | 10 | 47
C=C(C=O)C1CO1 | C1=C(C2CO2)CO1 | 30 | 59
CCC(/C=C\O)=C(/N)Br | CCC1=C[C@H](O)[C@]1(N)Br | 9 | 58
C=C(C)C(=C)C1CO1 | CC1=C(C2CO2)CC1 | 7 | 45
C=NC(N=C)=C(N)CS | C=NC1=NCC1(N)CS | 6 | 36
CC#CCC(=O)/C=C(\C)[O-] | C/[C-]=C1/CC(=O)C1C(C)=O | 42 | 45
NC(Cl)/C(=C/C=O)CO | N[C@H](Cl)[C@@]1(CO)C=CO1 | 22 | 50
C=C/N=C(/C)F | CC1(F)CC=N1 | 11 | 53